Addition, calculated barrier and reaction energy (electronic energies, gas phase; relative to separate molecules; closed-shell steps only; from a machine-learned potential, ±0.04 eV)

(barrier, reaction energy; eV)
F/C(Br)=C\S.OC/C=C/CO | OCC[C@@H](CO)[C@@](F)(Br)C=S | 0.98 | -1.18
C=C(S)C(O)P.CS/C(N)=C\S | CS[C@@](N)(C=S)C[C@@H](S)[C@H](O)P | 1.09 | -1.00
N#CC1(Br)C=C1.SP1C=CCC1 | N#C[C@@]1(Br)C[C@H]1SP1C=CCC1 | 1.62 | -1.96
FSC1=CC1Br.O/C=C1/NC1O | O/C=C1/N[C@@H]1O[C@@]1(SF)C[C@@H]1Br | 1.98 | -1.41
C=CC(C)BC.N/N=C1\C2=CC21 | C=C[C@@H](C)B(C)[C@@H]1C2=C(NN)[C@@H]21 | 2.00 | -1.56
N=C1CC(O)O1.NN=C=CCO | N=C1C[C@@H](O[C@H](/C=N\N)CO)O1 | 2.57 | -1.17